Isomers by computed energy, kJ/mol (gas phase, no zero-point energy; best shapes found)

| isomer | energy |
|---|---|
| N#Cc1ccc(/C(CN)=N/O)cc1 | 0 |
| N#Cc1ccc(C(CN)N=O)cc1 | 76 ± 4 |
| N#CC1=CC=C2[C@@H](N=O)CN[C@@H]2C1 | 166 ± 4 |

| isomer | energy |
|---|---|
| NCBCc1cccs1 | 0 |
| [NH2+]=C[BH-]1CC12C=CCS2 | 94 ± 3 |
| NCB1CC12C=CCS2 | 142 ± 3 |

| isomer | energy |
|---|---|
| C=C(C)C1=C(C)C1OC | 0 |
| CC1=C2C1OCC2(C)C | 11 ± 2 |
| C=C1C(=C(C)C)C1OC | 21 ± 2 |
| COC/C(C)=C1C=C\1C | 52 ± 2 |

| isomer | energy |
|---|---|
| Cc1nn(C)c(=S)o1 | 0 |
| C=NC(=S)OC1CN1 | 181 ± 2 |
| CN1C(=S)OC2CN21 | 182 ± 2 |
| C/N=C(\S)OC1C=N1 | 226 ± 2 |
| C[NH+]1C(=S)OC2[CH-]N21 | 465 ± 2 |

| isomer | energy |
|---|---|
| CCOC(=O)CC(C)CC | 0 |
| CCO[C@@H]1C[C@H](C)[C@@H](C)O1 | 62 ± 2 |
| C=C[C@@H](C)C[C@H](O)OCC | 132 ± 2 |
| CCO/C=C\[C@H](C)[C@@H](C)O | 133 ± 2 |

| isomer | energy |
|---|---|
| NC(=O)CB1CCCC1 | 0 |
| NC(=O)CBC1CCC1 | 130 ± 3 |
| N/C(O)=C/BC1CCC1 | 159 ± 3 |
| N=C(O)CBC1CCC1 | 180 ± 3 |

| isomer | energy |
|---|---|
| CB(F)CF | 0 |
| CC(F)BF | 49 ± 1 |
| CBC(F)F | 217 ± 1 |

| isomer | energy |
|---|---|
| [O-]/[NH+]=C/CB(O)O | 0 |
| O=NCCB(O)O | 11 ± 2 |
| CCB(O)ON=O | 59 ± 2 |
| OB1CCN(O)O1 | 78 ± 2 |
| O=[NH+]CC=[B-](O)O | 126 ± 2 |

| isomer | energy |
|---|---|
| C/C(=N/O)P(C)C | 0 |
| C/C(=[NH+]\[O-])P(C)C | 26 ± 2 |
| CC(N=O)P(C)C | 63 ± 2 |
| CC1P(C)[N+]1(C)[O-] | 139 ± 2 |

| isomer | energy |
|---|---|
| O=C(CO)N1C=C(C=S)C1 | 0 |
| O=C1S[C@@H]([C@H]2C=NC2)[C@H]1O | 1 ± 3 |
| O=C(CO)S/C=C1\C=NC1 | 33 ± 3 |